Calculated reactions, lowest barriers found (electronic energies, gas phase; products apart; closed-shell steps only; ±3 kJ/mol)

Reactions of CC1=CC(=O)CC1C(=O)F
- CC1=CC(=O)CC1=C=O.F: barrier 251 kJ/mol, energy change 111 kJ/mol
- C=C1[C@@H]2C(=O)C[C@H]1[C@@]2(O)F: barrier 296 kJ/mol, energy change 178 kJ/mol
- CC1=CC(O)=CC1C(=O)F: barrier 313 kJ/mol, energy change 57 kJ/mol
- CC1=C=C(O)CC1C(=O)F: barrier 330 kJ/mol, energy change 255 kJ/mol
- C=C(C)C(C=C=O)C(=O)F: barrier 352 kJ/mol, energy change 129 kJ/mol
- CC1=CC(=O)CC1F.[C-]#[O+]: barrier 384 kJ/mol, energy change 76 kJ/mol
- C=C1C=C(O)CC1C(=O)F: barrier 415 kJ/mol, energy change 56 kJ/mol

Reactions of C/C(S)=N\[Si@@H]1C[C@@H](Cl)CCS1
- CC(=S)N[Si@@H]1C[C@@H](Cl)CCS1: barrier 112 kJ/mol, energy change -54 kJ/mol

Reactions of OC[C@@](Cl)(NS)[C@](O)(P)Cl
- Cl.OC/C(=N\S)C(O)(P)Cl: barrier 124 kJ/mol, energy change 50 kJ/mol
- Cl.O=C(P)C(Cl)(CO)NS: barrier 139 kJ/mol, energy change 35 kJ/mol
- Cl.OCC(Cl)(NS)C(O)=P: barrier 141 kJ/mol, energy change 63 kJ/mol
- O.OCC(Cl)(NS)C(=P)Cl: barrier 266 kJ/mol, energy change 67 kJ/mol

Reactions of O=C1O[C@@H](Cl)[C@]1(P)Cl
- O=C=O.P/C(Cl)=C\Cl: barrier 180 kJ/mol, energy change -67 kJ/mol
- O=C=C(P)Cl.O=CCl: barrier 213 kJ/mol, energy change 106 kJ/mol
- Cl.O=C1OC(Cl)C1=P: barrier 254 kJ/mol, energy change 63 kJ/mol